Computed reactions, easiest found (gas phase, electronic energies; reactants and products apart; closed-shell steps only)

From C=C1CCC1=S.F/C(S)=C\P

| product | reaction energy (eV) | barrier (eV) | kind |
|---|---|---|---|
| CC1=C(S[PH2]=CC(F)=S)CC1 | -1.11 ± 0.03 | 0.68 ± 0.03 | addition |
| F[C@]1(S)SC2=C(CC2)C[C@@H]1P | -1.55 ± 0.03 | 0.78 ± 0.03 | [4+2] cycloaddition |
| FC(=S)[C@H](P)C[C@@H]1CCC1=S | -1.44 ± 0.03 | 0.82 ± 0.04 | addition |
| FC(=S)[C@H](P)C[C@H]1CCC1=S | -1.43 ± 0.03 | 0.83 ± 0.04 | addition |
| F/C(S)=C\PCC1=C(S)CC1 | -0.97 ± 0.03 | 0.99 ± 0.09 | addition |
| FC(=[SH+])C(P)CC1=C([S-])CC1 | +0.79 ± 0.09 | 1.07 ± 0.09 | addition |
| F/C(=C\P)SCC1CCC1=S | -1.02 ± 0.03 | 2.04 ± 0.03 | addition |

From O=C1[C@H](O)C=N[C@]1(O)Br

| product | reaction energy (eV) | barrier (eV) | kind |
|---|---|---|---|
| Br.O=C1N=CC(O)C1=O | +0.41 ± 0.03 | 1.16 ± 0.03 | loss of hydrogen bromide |
| O=C1C(O)=NCC1(O)Br | -0.66 ± 0.03 | 1.90 ± 0.03 |  |
| O=C1C=N[C@](O)(Br)[C@@H]1O | -0.19 ± 0.03 | 2.17 ± 0.03 |  |
| O.O=C1C(O)=CN=C1Br | +0.58 ± 0.03 | 2.72 ± 0.03 | loss of water |
| O=C1[C@@H]2O[C@@H]2N[C@]1(O)Br | +0.39 ± 0.03 | 3.15 ± 0.03 |  |

From C/C=C/NN

| product | reaction energy (eV) | barrier (eV) | kind |
|---|---|---|---|
| CC/C=N/N | -0.35 ± 0.02 | 2.61 ± 0.02 | [1,3] hydrogen shift |
| CC/C=[NH+]/[NH-] | +0.66 ± 0.02 | 3.19 ± 0.02 | [1,4] hydrogen shift |
| CC=C=N.N | -0.10 ± 0.02 | 3.44 ± 0.02 | loss of ammonia |
| C=CCNN | +0.27 ± 0.02 | 3.58 ± 0.02 | [1,3] hydrogen shift |

From C=C=C(O)CNC(=C)C

| product | reaction energy (eV) | barrier (eV) | kind |
|---|---|---|---|
| C=C=C1CNC(C)(C)O1 | -0.51 ± 0.03 | 1.74 ± 0.03 |  |
| C=CC1(O)CN1C(=C)C | -0.17 ± 0.03 | 2.13 ± 0.03 |  |
| C=C=C(O)CN=C(C)C | -0.19 ± 0.03 | 2.73 ± 0.03 | [1,3] hydrogen shift |